Loss of formaldehyde: 15 computed examples (gas phase, no zero-point energy; products apart, ions in contact; closed-shell steps only; from a machine-learned potential)

(barrier, reaction energy; eV)
CC(CO)(CCl)C([SiH3])=S → C/C(CCl)=C(/[SiH3])S.C=O: 1.59 ± 0.03, +0.80 ± 0.03
C=NC(CP)(OC)C(=O)CO → C/N=C(/CP)C(=O)CO.C=O: 2.04 ± 0.03, +0.60 ± 0.03
CC(C)(Br)/C(C#N)=N/CO → C=O.CC(C)(Br)C(=N)C#N: 2.16 ± 0.03, +0.75 ± 0.03
COC(O)(C=N)CN(C)C → C=O.CN(C)C/C(O)=C/N: 2.31 ± 0.03, +0.67 ± 0.03
C=CC(Br)(OC)SC → C/C=C(/Br)SC.C=O: 2.66 ± 0.03, +0.51 ± 0.02
CO/C(C=S)=C/C#N → C=O.N#CC=C=CS: 2.76 ± 0.03, +1.39 ± 0.02
CC[C@H]1C(=C=O)[C@H]1OC → C=O.CCC1C=C1C=O: 2.90 ± 0.02, +1.21 ± 0.02
Nc1ccc(/C=C/CO)cc1 → C=Cc1ccc(N)cc1.C=O: 3.09 ± 0.09, +0.88 ± 0.03
OC/C=C/c1cccs1 → C=Cc1cccs1.C=O: 3.10 ± 0.09, +0.87 ± 0.03
OC/C=C/c1ccc(F)cc1 → C=Cc1ccc(F)cc1.C=O: 3.14 ± 0.09, +0.87 ± 0.03
OC/C=C\Oc1ccccc1 → C=COc1ccccc1.C=O: 3.18 ± 0.02, +0.84 ± 0.02
COCO/C(C)=[NH+]\C1CO1 → C=O.CC(=O)[NH+](C)C1CO1: 3.38 ± 0.03, +0.33 ± 0.03
C=C(C(C)CO)N(C)N → C=C(CC)N(C)N.C=O: 3.59 ± 0.03, +0.82 ± 0.03
CC(C)(C)/C=C\CO → C=CC(C)(C)C.C=O: 3.80 ± 0.02, +0.67 ± 0.01
OC/C=C/CCO → C/C=C/CO.C=O: 4.07 ± 0.01, +0.80 ± 0.01